Calculated reactions, lowest barriers found (electronic energies, gas phase; relative to the pair in contact; products in contact; machine-learned potential, ±4 kJ/mol)

Start: C=[N+]([O-])[O-].O=C1C=C(C2CO2)C(=O)O1

| product | barrier (kJ/mol) | reaction energy (kJ/mol) | kind |
|---|---|---|---|
| C=[N+]([O-])OCC([O-])C1=CC(=O)OC1=O | 90 | 1 |  |
| C=[N+]([O-])O.O=C1OC([O-])=C/C1=C1/CO1 | 110 | 104 | hydrogen transfer between molecules |
| C=CC1=CC(=O)OC1=O.C=O.O=N[O-] | 180 | -79 | loss of formaldehyde |